Reactions found by calculation (gas phase, no zero-point energy; machine-learned potential, ±0.5 kcal/mol)

O=[C:2]=C1CCCCC1=[CH2:1] → O=[C:2]1C2=C(CCCC2)[CH2:1]1 (ring closure (ring of 4)): formed C1–C2; ΔE -2 kcal/mol   barrier 26 kcal/mol

O=C=C1C[CH2:4][CH2:3][CH2:2]C1=[CH2:1] → O=C=C(C[CH:4]=[CH2:3])C([CH3:1])=[CH2:2] (rearrangement): broken C2–C3, C4–H5; formed C1–H5; ΔE 18 kcal/mol   barrier 72 kcal/mol

C=C1C[CH2:1][CH2:2][CH2:3]C1=[C:4]=O → C=C(C[CH:1]=[CH2:2])C(=[CH2:3])[CH:4]=O (rearrangement): broken C1–H5, C2–C3; formed C4–H5; ΔE 20 kcal/mol   barrier 79 kcal/mol

C(=[C:3]1CCCC[C:2]1=[CH2:1])=[O:4] → C(#[C:3]CCCC[C:2]#[CH:1])[OH:4] (rearrangement): broken C1–H5, C2–C3; formed O4–H5; ΔE 65 kcal/mol   barrier 87 kcal/mol

* * *

CC1=C(S)[C:1]2(CC2)[S:2]1 → CC(C(S)=[C:1]1CC1)=[S:2] (ring opening): broken C1–S2; ΔE 9 kcal/mol   barrier 34 kcal/mol

C[C:1]1=[C:2]([SH:3])C2(CC2)S1 → C[C@:1]12SC3(CC3)[C@H:2]1[S:3]2 (rearrangement): broken S3–H4; formed C1–S3, C2–H4; ΔE 3 kcal/mol   barrier 42 kcal/mol

SC1=C([CH3:1])S[C:2]12C[CH2:3]2 → SC1=[C:2](C[CH3:3])SC1=[CH2:1] (rearrangement): broken C1–H4, C2–C3; formed C3–H4; ΔE -8 kcal/mol   barrier 80 kcal/mol